Easiest reactions found, calculated (electronic energies, gas phase; products apart; closed-shell steps only; from a machine-learned potential)

reactant: NC(O)(C=O)OCO
product: C=O.NC(=O)C=O.O
barrier: 27.6 ± 0.6 kcal/mol
reaction energy: 12.2 ± 0.6 kcal/mol

reactant: NC(O)(C=O)OCO
product: N.O=CC(=O)OCO
barrier: 33.8 ± 0.6 kcal/mol
reaction energy: 2.4 ± 0.6 kcal/mol

reactant: NC(O)(C=O)OCO
product: N[C@]1(O)OCO[C@H]1O
barrier: 35.2 ± 0.6 kcal/mol
reaction energy: -7.3 ± 0.6 kcal/mol

reactant: NC(O)(C=O)OCO
product: N/C(O)=C\O.O=CO
barrier: 48.6 ± 0.6 kcal/mol
reaction energy: 6.3 ± 0.6 kcal/mol

reactant: NC(O)(C=O)OCO
product: C=O.NC(O)(O)C=O
barrier: 51.1 ± 0.6 kcal/mol
reaction energy: 15.2 ± 0.6 kcal/mol

reactant: C#CSSC(C)(N)N
product: CC1(N)[NH2+]C=[C-]SS1
barrier: 28.6 ± 0.6 kcal/mol
reaction energy: 17.8 ± 0.6 kcal/mol

reactant: C#CSSC(C)(N)N
product: C#CSSC(C)=N.N
barrier: 61.6 ± 0.6 kcal/mol
reaction energy: 10.9 ± 0.6 kcal/mol

reactant: ON1CC1(O)CS
product: O=C(CS)CNO
barrier: 44.9 ± 0.5 kcal/mol
reaction energy: -15.7 ± 0.5 kcal/mol

reactant: ON1CC1(O)CS
product: [O-][NH+]1CC1(O)CS
barrier: 54.6 ± 0.5 kcal/mol
reaction energy: 15.4 ± 0.5 kcal/mol

reactant: ON1CC1(O)CS
product: CC(O)(CS)N=O
barrier: 56.1 ± 2.1 kcal/mol
reaction energy: -10.9 ± 0.5 kcal/mol

reactant: ON1CC1(O)CS
product: O.OC1(CS)C=N1
barrier: 65.0 ± 0.5 kcal/mol
reaction energy: -12.9 ± 0.5 kcal/mol

reactant: C[C@H]1N[C@]12OC2=S
product: C[C@H]1N[C@@]12SC2=O
barrier: 8.0 ± 0.5 kcal/mol
reaction energy: -18.2 ± 0.5 kcal/mol

reactant: CC(C)C([SiH3])C#CNO
product: CC(C)C=C=C=N.O[SiH3]
barrier: 44.0 ± 0.6 kcal/mol
reaction energy: -46.1 ± 0.6 kcal/mol

reactant: CC(C)C([SiH3])C#CNO
product: CC(C)C([SiH3])C(O)=C=N
barrier: 44.0 ± 2.2 kcal/mol
reaction energy: -42.2 ± 0.6 kcal/mol

reactant: CC(C)C([SiH3])C#CNO
product: CC(C)C([SiH3])C=C=[NH+][O-]
barrier: 54.6 ± 0.6 kcal/mol
reaction energy: 6.9 ± 0.7 kcal/mol

reactant: CC(C)C([SiH3])C#CNO
product: C=CC.ONC=C=C[SiH3]
barrier: 57.2 ± 0.6 kcal/mol
reaction energy: 18.5 ± 0.7 kcal/mol

reactant: CC(C)C([SiH3])C#CNO
product: CC(C)/C=C([SiH3])\C=N/O
barrier: 64.9 ± 0.6 kcal/mol
reaction energy: -32.2 ± 0.6 kcal/mol

reactant: CC(C)C([SiH3])C#CNO
product: CC(C)/C=C([SiH3])/C=N\O
barrier: 66.0 ± 0.6 kcal/mol
reaction energy: -34.0 ± 0.6 kcal/mol

reactant: CC(C)C([SiH3])C#CNO
product: CC(C)/C=C([SiH3])\C=[NH+]\[O-]
barrier: 77.4 ± 0.6 kcal/mol
reaction energy: -23.8 ± 0.6 kcal/mol

reactant: C=NOC(C)(S)C#CC[SiH3]
product: C=[NH+][O-].CC(=S)C#CC[SiH3]
barrier: 22.6 ± 0.7 kcal/mol
reaction energy: 20.8 ± 0.7 kcal/mol

reactant: C=NOC(C)(S)C#CC[SiH3]
product: CC(S)=C=C(C[SiH3])CN=O
barrier: 38.9 ± 0.7 kcal/mol
reaction energy: 4.6 ± 0.7 kcal/mol

reactant: C=NOC(C)(S)C#CC[SiH3]
product: C=NO.CC(=S)C#CC[SiH3]
barrier: 44.5 ± 0.7 kcal/mol
reaction energy: 9.8 ± 0.7 kcal/mol

reactant: C=NOC(C)(S)C#CC[SiH3]
product: CC(=S)C#CC[SiH3].CN=O
barrier: 49.2 ± 0.7 kcal/mol
reaction energy: 22.8 ± 0.7 kcal/mol

reactant: C=NOC(C)(S)C#CC[SiH3]
product: C=C(S)C#CC[SiH3].CN=O
barrier: 58.0 ± 0.7 kcal/mol
reaction energy: 27.9 ± 0.7 kcal/mol

reactant: C=C(C)CC(O)(CC)/N=N/C
product: CCC1(O)C=C(C)CN(C)N1
barrier: 56.7 ± 0.8 kcal/mol
reaction energy: -6.0 ± 0.8 kcal/mol

reactant: C=C(C)CC(O)(CC)/N=N/C
product: C=C(C)CC(=C\C)/N=N/C.O
barrier: 75.2 ± 0.8 kcal/mol
reaction energy: 16.4 ± 0.8 kcal/mol

reactant: C=C(C)CC(O)(CC)/N=N/C
product: C/N=N/[C@]1(O)CCC[C@@H](C)C1
barrier: 110.5 ± 0.9 kcal/mol
reaction energy: -18.2 ± 0.8 kcal/mol

reactant: C=C1C=C(F)CP1C
product: C=C(F)/C=C1/CP1C
barrier: 57.5 ± 0.6 kcal/mol
reaction energy: 29.1 ± 0.6 kcal/mol

reactant: C=C1C=C(F)CP1C
product: C=P1=C(C)C=C(F)C1
barrier: 68.5 ± 0.6 kcal/mol
reaction energy: 44.2 ± 0.6 kcal/mol

reactant: C=C1C=C(F)CP1C
product: C=PC(=C)CC(=C)F
barrier: 74.4 ± 0.7 kcal/mol
reaction energy: 28.0 ± 0.6 kcal/mol

reactant: C=C1C=C(F)CP1C
product: Cc1cc(F)cp1C
barrier: 77.9 ± 0.6 kcal/mol
reaction energy: -3.2 ± 0.6 kcal/mol

reactant: C=C1C=C(F)CP1C
product: CP1CC2(F)C=C1C2
barrier: 88.7 ± 0.6 kcal/mol
reaction energy: 73.0 ± 0.6 kcal/mol

reactant: C=C1C=C(F)CP1C
product: C=C1C=C=CP1C.F
barrier: 99.5 ± 0.6 kcal/mol
reaction energy: 70.5 ± 2.1 kcal/mol